Computed barriers for different R in [R]CC(=O)SC with hydrogen sulfide (addition) (electronic energies, gas phase; relative to separate molecules; lowest routes found; machine-learned potential, ±3 kJ/mol)

R = trifluoromethoxy: CSC(=O)COC(F)(F)F.S → CSC(O)(S)COC(F)(F)F

R,barrier / kJ/mol,reaction energy / kJ/mol
2-furyl,163,6
4-chlorophenyl,160,3
trifluoromethoxy,176,-6
fluoromethyl,168,9
dimethylphosphino,164,14
cyclopropyl,165,5
hydroxy,173,5
trifluoromethyl,182,6
trimethylsilyl,161,23
amino,173,-7
oxiranyl,161,-1
difluoromethyl,172,9